Isomers, calculated energies in kJ/mol (gas phase, no zero-point energy; best shapes found; ±3 kJ/mol)

CN1CC(C)(C)N(O)C1=O < C[N+]1=C(O)N([O-])C(C)(C)C1 < CNCC(C)(C)N1OC1=O
0, 90, 161